Isomers by computed energy, kcal/mol (electronic energies, gas phase; best shapes found; from a machine-learned potential, ±0.5 kcal/mol)

C/C=C(/C)C(O)F < CC[C@]1(C)O[C@H]1F ≈ CC[C@]1(C)O[C@@H]1F < C[C@H]1[C@H](O)[C@@]1(C)F
0, 11, 11, 15

C[C@H](S)[C@@H]1C=CC(=O)S1 < C[C@@H]1SC(=O)C=C[C@@H]1S < C[C@H](S)[C@@H](S)C=C=C=O
0, 4, 49